Addition, calculated (electronic energies, gas phase; relative to separate molecules; closed-shell steps only; machine-learned potential)

(barrier; kcal/mol)
- CCC(O)C#N.N=C=C=C=NO → CCC(O)C(=N)C(=C=NO)C#N: 12.6 ± 0.8
- CBC.N#C/C=C\F → CB(C)C(F)CC#N: 13.0 ± 0.6
- BO.N#C/C=C\Br → N#CCC(Br)BO: 24.0 ± 0.5
- C=C(C)/C=C/C#N.P → CC(C)=CC(P)C#N: 33.6 ± 2.1
- N#C/C=C/C1CC1.NO → N#CCC(NO)C1CC1: 39.8 ± 0.6
- Cl.N#C/C=C\Cl → N#CCC(Cl)Cl: 46.3 ± 0.4
- CS(=O)/C=C\C#N.F → CS(=O)/C=C\C(=N)F: 46.6 ± 0.6
- C#N.C/C=C\C#N → C=CC(C#N)N=C: 47.3 ± 0.5
- CS(=O)(=O)/C=C/C#N.F → CS(=O)(=O)C(F)CC#N: 52.4 ± 0.6
- N#C/C=C\O.[SiH4] → OCC=C=N[SiH3]: 53.9 ± 0.4
- C=CC#N.c1ccoc1 → C=C(C#N)C1C=CCO1: 54.0 ± 0.6
- N#C/C=C/C1CC1.O=CO → OC(O)N=C=C=CC1CC1: 56.3 ± 0.7
- C=CC/C=C\C#N.O → C=CC/C=C\C(=N)O: 57.6 ± 0.6
- CC/C=C\C#N.F → CCCC(F)C#N: 58.2 ± 0.5
- CC/C=C/C#N.CS → CCC(CS)CC#N: 80.5 ± 0.6